Computed reactions, easiest found (gas phase, no zero-point energy; reactants and products apart; closed-shell steps only)

From CP1CC1=C=O.C[C@@H]1S[C@]1(N)F
- C[C@@H]1S[C@@]1(F)NC(=O)[C@H]1CP1C: barrier 32.1 ± 0.9 kcal/mol, ΔE -43.8 ± 0.8 kcal/mol  (addition)
From CC1CCOC(C)(C)O1
- C=C(C)OC(C)CCO: barrier 67.4 ± 0.4 kcal/mol, ΔE +18.6 ± 0.4 kcal/mol
- C=CCCOC(C)(C)O: barrier 68.1 ± 0.4 kcal/mol, ΔE +13.8 ± 0.4 kcal/mol
- C/C=C/COC(C)(C)O: barrier 78.5 ± 0.4 kcal/mol, ΔE +12.8 ± 0.4 kcal/mol
- C=CC(C)OC(C)(C)O: barrier 80.3 ± 0.4 kcal/mol, ΔE +12.6 ± 0.4 kcal/mol
- CCC1COC(C)(C)O1: barrier 93.6 ± 0.4 kcal/mol, ΔE +1.4 ± 0.4 kcal/mol
From C=C/C(C)=N/C(=O)[SiH3]
- C=CC(=C)/N=C(\O)[SiH3]: barrier 30.5 ± 0.6 kcal/mol, ΔE +5.9 ± 0.6 kcal/mol  ([1,5] hydrogen shift)
From NOC1=CN=NCC1
- C=N/N=C\C(=C)ON: barrier 42.2 ± 0.6 kcal/mol, ΔE +13.3 ± 0.6 kcal/mol  (ring opening)
- NOC1C=NN=CC1: barrier 43.9 ± 0.6 kcal/mol, ΔE -1.4 ± 0.6 kcal/mol  ([1,5] hydrogen shift)
- NOC1=CCNN=C1: barrier 46.8 ± 0.6 kcal/mol, ΔE -5.3 ± 0.6 kcal/mol  ([1,5] hydrogen shift)
- NOC12CC=NN1C2: barrier 55.1 ± 0.6 kcal/mol, ΔE +8.1 ± 0.6 kcal/mol
- NO[C@@H]1C=NN2C[C@@H]12: barrier 59.5 ± 0.6 kcal/mol, ΔE +13.2 ± 0.6 kcal/mol
- NOC1=C[N-][NH+]=CC1: barrier 59.7 ± 0.6 kcal/mol, ΔE +9.8 ± 0.6 kcal/mol  ([1,2] hydrogen shift)
- NO[C@@H]1C=NN2C[C@H]12: barrier 65.4 ± 0.6 kcal/mol, ΔE +13.6 ± 0.6 kcal/mol
- C1=NNCCC12NO2: barrier 74.7 ± 0.6 kcal/mol, ΔE -4.8 ± 0.6 kcal/mol
From C[C@H](C#CN)[C@@H](C)CF
- C=CCF.CC=C=CN: barrier 59.5 ± 0.7 kcal/mol, ΔE +25.6 ± 0.7 kcal/mol
- C[C@H](C=C=N)[C@@H](C)CF: barrier 75.7 ± 0.7 kcal/mol, ΔE -9.6 ± 0.6 kcal/mol
- C[C@@H]1C=C(N)C[C@H]1CF: barrier 79.2 ± 2.1 kcal/mol, ΔE -34.7 ± 0.6 kcal/mol
- C[C@@H]1/C(=C\N)[C@]1(C)CF: barrier 80.2 ± 2.1 kcal/mol, ΔE -0.7 ± 0.6 kcal/mol
- CC(N)=C=CC(C)CF: barrier 81.5 ± 2.1 kcal/mol, ΔE -4.6 ± 0.6 kcal/mol  ([1,3] shift of a group)
- C[C@@H](CF)[C@@H]1C/C1=C\N: barrier 91.2 ± 0.6 kcal/mol, ΔE +1.1 ± 0.6 kcal/mol
From CC(=O)C(=O)C#CC1CCC1
- CC(=O)C(O)=C=C=C1CCC1: barrier 64.6 ± 0.5 kcal/mol, ΔE +6.7 ± 0.5 kcal/mol  ([1,5] hydrogen shift)